Substituent effects on [R]C=CC=C with hydrogen fluoride (addition), computed (gas phase, electronic energies; relative to separate molecules; lowest routes found; from a machine-learned potential, ±0.5 kcal/mol)

R = methoxycarbonyl: C=C/C=C/C(=O)OC.F → COC(=O)/C=C/CCF

R,barrier / kcal/mol,reaction energy / kcal/mol
methoxycarbonyl,51.6,-8.2
acetyl,51.9,-8.7
mercapto,52.8,-8.3
fluoro,52.9,-9.1
methoxy,53.1,-8.6